Computed reactions and barriers (gas phase, electronic energies; relative to separate molecules; products apart, ions in contact; closed-shell steps only; machine-learned potential)

reactant: NPC1C(=[S:2])[CH2:1]1.OC1O[CH:3]=[C:4]1Br
product: NP[C@H]1C([S:2][C@:4]2(Br)[C@@H](O)O[CH2:3]2)=[CH:1]1
bonds: broken C1–H5; formed S2–C4, H5–C3
barrier: 1.78 ± 0.04 eV
reaction energy: -0.60 ± 0.04 eV


reactant: Br[S:1][CH:2]1C[NH:3]1.CNN(Cl)C[NH2:4]
product: Br[S-:1].C1[CH:2]=[N:3]1.CNN(Cl)C[NH3+:4]
bonds: broken S1–C2, N3–H5; formed H5–N4
barrier: 1.69 ± 0.04 eV
reaction energy: 1.18 ± 0.03 eV


reactant: C[C@@H]1[CH2:1][C@@:2]12CC[C@@H:3]2[SiH3]
product: CC([CH3:1])[C:2]1=[C:3]([SiH3])CC1
bonds: broken C1–C2, C3–H4; formed C1–H4
barrier: 3.21 ± 0.09 eV
reaction energy: -0.40 ± 0.02 eV

reactant: C[C@@H:1]1C[C@@:2]12CC[C@@H:3]2[SiH3]
product: C[CH2:1]C[C:2]1=[C:3]([SiH3])CC1
bonds: broken C1–C2, C3–H4; formed C1–H4
barrier: 3.27 ± 0.09 eV
reaction energy: -0.36 ± 0.02 eV


reactant: S=C/[CH:4]=N\[O:3][NH:2][CH3:1]
product: S=C[CH2:4]N=[O:3].[CH2:1]=[NH:2]
bonds: broken C1–H5, N2–O3; formed C4–H5
barrier: 1.88 ± 0.02 eV
reaction energy: 0.14 ± 0.02 eV